[1,3] hydrogen shift, calculated (electronic energies, gas phase; closed-shell steps only; ±0.7 kcal/mol)

(barrier, reaction energy; kcal/mol)
- CC/C(N)=N/N(CN)CO → C/C=C(\N)NN(CN)CO: 67, 17
- CC(C)(C)C(Br)C[O-] → CC(C)(C)[C-](Br)CO: 34, 19
- CC(=O)/C=C(\[O-])CC#N → CC(=O)C/C([O-])=C/C#N: 58, 2
- C/N=C(/CN)CCF → CN/C(=C/N)CCF: 62, 0
- N#CCC(=O)/C=C(\[O-])CCl → N#CCC(=O)C/C([O-])=C\Cl: 70, 18
- CON=C=CC1CC=C1C → CO/N=C/C=C1\CC=C1C: 63, -22
- CC(C)(C)N(C#[O+])CCl → CC(C)(C)/[N+](C=O)=C\Cl: 60, 3
- CCC(=N)C(C(C)=O)=C(C)C → C=C(O)C(C(=N)CC)=C(C)C: 66, 11
- C=C(C)OC(N=O)C(=C)O → C=C(C)OC(N=O)C(C)=O: 61, -8
- O=C1O[SiH2]CC1Cl → OC1=C(Cl)C[SiH2]O1: 77, 18